Lowest calculated barriers found (gas phase, electronic energies; reactants and products apart; closed-shell steps only)

Start: CN1C=C1OP.CN1CC=CC1

| product | barrier (kcal/mol) | reaction energy (kcal/mol) | kind |
|---|---|---|---|
| CN1CCC(POC2=CN2C)C1 | 25 ± 1 | -32 ± 1 | addition |

Start: CCN[C@](C)(CC)[C@H](C)O

| product | barrier (kcal/mol) | reaction energy (kcal/mol) | kind |
|---|---|---|---|
| CC=O.CCNC(C)CC | 91 ± 1 | 16 ± 1 | loss of acetaldehyde |
| CC.CC/N=C(\C)C(C)O | 100 ± 1 | 12 ± 1 | loss of ethane |
| C.CC/N=C(\CC)C(C)O | 106 ± 1 | 11 ± 1 | loss of methane |

Start: CNC1=CCC(C)C1

| product | barrier (kcal/mol) | reaction energy (kcal/mol) | kind |
|---|---|---|---|
| C/N=C1/CCC(C)C1 | 69 ± 1 | -2 ± 1 | [1,3] hydrogen shift |
| CN[C@H]1[C@H]2C[C@H](C)[C@H]21 | 87 ± 2 | 35 ± 1 |  |

Start: [SiH3]O/C(CBr)=N/S

| product | barrier (kcal/mol) | reaction energy (kcal/mol) | kind |
|---|---|---|---|
| Br.C=C(N=S)O[SiH3] | 44 ± 2 | 38 ± 2 | loss of hydrogen bromide |

Start: C=C(C=O)N=C=C=S

| product | barrier (kcal/mol) | reaction energy (kcal/mol) | kind |
|---|---|---|---|
| O=CC1=NC#CSC1 | 33 ± 2 | 14 ± 2 | ring closure (ring of 6) |
| C#CC=O.N#CC=S | 48 ± 2 | 8 ± 2 |  |

Start: CC1(O)OBC1=O

| product | barrier (kcal/mol) | reaction energy (kcal/mol) | kind |
|---|---|---|---|
| CC(=O)C1(O)BO1 | 22 ± 1 | 5 ± 1 |  |
| CC(=O)C(=O)BO | 29 ± 1 | -19 ± 1 |  |
| B=O.CC(O)=C=O | 40 ± 1 | 14 ± 1 | retro-[2+2] cycloaddition |

Start: CCOCC(O)CS

| product | barrier (kcal/mol) | reaction energy (kcal/mol) | kind |
|---|---|---|---|
| CCOC/C=C/S.O | 72 ± 1 | 16 ± 1 | loss of water |
| C=C.OCC(O)CS | 76 ± 1 | 19 ± 1 | loss of ethylene |
| CCO/C=C\CS.O | 78 ± 1 | 13 ± 1 | loss of water |
| C=C(O)COCC.S | 79 ± 2 | 17 ± 1 | loss of hydrogen sulfide |
| CCOC.O=CCS | 93 ± 1 | 19 ± 1 |  |
| CCOCCC(O)S | 96 ± 1 | 4 ± 1 |  |
| CCOCC=O.CS | 97 ± 1 | 19 ± 1 | loss of methanethiol |

Start: CC1=NC[C@H](C)[C@H]1CCl

| product | barrier (kcal/mol) | reaction energy (kcal/mol) | kind |
|---|---|---|---|
| C=C1C(C)=NCC1C.Cl | 59 ± 1 | 15 ± 1 | loss of hydrogen chloride |
| CC1=NC[C@H](C)[C@@]1(C)Cl | 65 ± 1 | -3 ± 1 |  |
| CC1=CC(C)C=N1.CCl | 80 ± 1 | 23 ± 1 | loss of chloromethane |